Isomers, calculated energies in kcal/mol (electronic energies, gas phase; best shapes found; machine-learned potential)

| isomer | energy |
|---|---|
| CNC(C=S)(CO)C(C)=O | 0.0 |
| CN/C(COC=S)=C(\C)O | 4.5 ± 0.7 |
| CN/C(CO)=C(\C)OC=S | 7.7 ± 0.7 |
| CN[C@@]1([C@@H](C)OC=S)CO1 | 17.1 ± 0.7 |

| isomer | energy |
|---|---|
| C=C(O)C(C)[SiH2]F | 0.0 |
| CC(=O)C(C)(F)[SiH3] | 41.9 ± 0.5 |
| C/C(F)=C(/O)C[SiH3] | 48.8 ± 0.5 |
| C=C(O)C(C)(F)[SiH3] | 54.3 ± 0.5 |
| CC(=[OH+])C(C)(F)[SiH2-] | 82.3 ± 0.6 |

| isomer | energy |
|---|---|
| C=C(C=N)C(=C)/C(F)=N\C | 0.0 |
| C=C=C(F)N(C)/N=C/C=C | 46.3 ± 0.7 |
| C=C=CNN(C)C(F)=C=C | 70.9 ± 0.7 |

| isomer | energy |
|---|---|
| C=C[C@@H](C)C[C@H](S)C(=N)SC | 0.0 |
| C=C[C@@H](C)/C=C/[C@@](N)(S)SC | 10.4 ± 0.8 |
| C=C[C@@H](C)/C=C/[C@@]([NH3+])([S-])SC | 28.8 ± 0.8 |

| isomer | energy |
|---|---|
| C=C(C)c1cccc(C)c1 | 0.0 |
| C=CCc1cccc(C)c1 | 4.0 ± 0.4 |
| Cc1cccc(C2CC2)c1 | 8.9 ± 0.4 |
| CC1=C=C(C2CC2)C=CC1 | 82.4 ± 0.5 |

| isomer | energy |
|---|---|
| C1=CN=CCCC1 | 0.0 |
| C1=CCCCN=C1 | 0.4 ± 0.5 |
| C1=CCCN=CC1 | 2.6 ± 0.5 |
| C1=CCN=CCC1 | 3.9 ± 0.5 |
| C1=NC[C@@H]2C[C@H]2C1 | 35.3 ± 0.5 |
| [C]1C[C@@H]2C[C@H]2CN1 | 69.1 ± 0.5 |

| isomer | energy |
|---|---|
| C#C[Si]1(C)C=C(N)[Si]1(C)C | 0.0 |
| C=C1[C@@H]2C(=N)[Si](C)(C)[Si@]12C | 19.4 ± 0.7 |
| C#C[Si@@]1(C)[C@@H](C=N)[Si]1(C)C | 20.1 ± 0.7 |
| C#C[Si]1(C)[C-]=C([NH3+])[Si]1(C)C | 66.3 ± 0.7 |

| isomer | energy |
|---|---|
| C/C(C=O)=C(/Cl)C=O | 0.0 |
| C=C(C=O)/C(Cl)=C\O | 1.5 ± 0.6 |
| CC(=C=O)/C(Cl)=C\O | 7.7 ± 0.6 |
| C/C(=C/O)C(Cl)=C=O | 11.9 ± 0.6 |
| CC1(C=O)OC=C1Cl | 24.1 ± 0.6 |

| isomer | energy |
|---|---|
| CC(C)C1CNP(O)S1 | 0.0 |
| CC(C)C1(S)CNPO1 | 27.0 ± 0.6 |
| CC(C)C(=S)CNPO | 32.5 ± 0.6 |
| CC(C)C([S-])CN[PH]#[O+] | 69.9 ± 2.1 |
| CC(C)C(=S)C[NH2+][P-]O | 70.1 ± 0.7 |

| isomer | energy |
|---|---|
| CSC(=S)C(C)(S)Cl | 0.0 |
| CSC(C)(Cl)C(=S)S | 2.8 ± 0.6 |
| CS[C@@]1(S)S[C@@]1(C)Cl | 8.7 ± 0.6 |
| C[SH+]C1([S-])SC1(C)Cl | 38.6 ± 0.6 |